Retro-[2+2] cycloaddition: 10 computed examples (electronic energies, gas phase; products apart; closed-shell steps only)

(barrier, reaction energy; kJ/mol)
C=C(C)NC1NCO1 → C=C(C)NC=N.C=O: 107 ± 2, 0 ± 2
C=C(C)NC1NCO1 → C=C(C)NC=O.C=N: 145 ± 2, -36 ± 2
C[C@H](CS)[C@@H]1NCO1 → C=O.CC(C=N)CS: 165 ± 2, +13 ± 2
CC(C)C1NCN1C → C/N=C\C(C)C.C=N: 218 ± 2, +44 ± 2
C=CC(=O)C1CSC1 → C=CC(=O)C=C.C=S: 246 ± 9, +122 ± 2
CS[C@]1(F)OC[C@@H]1F → C=CF.CSC(=O)F: 263 ± 3, -40 ± 2
CS[C@]1(F)OC[C@@H]1F → C=O.CS/C(F)=C\F: 269 ± 3, +110 ± 2
CCC1=C(S)C(SC)O1 → CCC#CS.CSC=O: 281 ± 3, +57 ± 3
O=C=CC1CCC1 → C=C.C=CC=C=O: 289 ± 8, +82 ± 1
CC1=C2CCC2OC1=O → C=C.CC1=C=COC1=O: 315 ± 8, +329 ± 8